Calculated reactions (gas phase, electronic energies; relative to separate molecules; closed-shell steps only)

**C=C(C)N1C=C1.O/C=C(\S)CO**
→ C=C(C[C@H](O)[C@@H](S)CO)N1C=C1: barrier 158 ± 4 kJ/mol

* * *

**COOC(C)CCO**
→ CC(=O)CCO.CO: barrier 182 ± 8 kJ/mol
→ C=CC(C)OOC.O: barrier 291 ± 1 kJ/mol
→ C=O.COOC(C)C: barrier 395 ± 2 kJ/mol

* * *

**FC1=C(Cl)C(F)C(Br)=C1**
→ FC1=CC(Br)C(F)=C1Cl: barrier 159 ± 3 kJ/mol
→ FC1=CC(Br)=C(F)C1Cl: barrier 173 ± 3 kJ/mol
→ FC1=C(Cl)C=C(Br)C1F: barrier 340 ± 9 kJ/mol

* * *

**CC1=C=CC2ON2C1=O**
→ CC#C/C=C\ON=C=O: barrier 85 ± 3 kJ/mol
→ CC#C[C@H]1O[C@H]1N=C=O: barrier 129 ± 10 kJ/mol
→ CC1=C=CN(C=O)C1=O: barrier 148 ± 9 kJ/mol

* * *

**CCCCC(=C=O)SS**
→ CCCCC1C(=O)S1=S: barrier 175 ± 3 kJ/mol
→ CCCCC(=S)C(=O)S: barrier 179 ± 9 kJ/mol
→ CCCCC1=C(O)S1=S: barrier 205 ± 3 kJ/mol
→ CCCCC1=C(O)SS1: barrier 281 ± 3 kJ/mol

* * *

**C=NCP(C)C.CPC1=C(C)S1**
→ C/P=C1\SC1(C)CNCP(C)C: barrier 74 ± 4 kJ/mol
→ C/P=C1/SC1(C)N(C)CP(C)C: barrier 100 ± 4 kJ/mol

* * *

**C[C@](N)(F)C(=C=CO)[C@H](N)O**
→ CC(=N)C(=C=CO)C(N)O.F: barrier 145 ± 3 kJ/mol
→ CC(N)(F)C(=C=CO)C=O.N: barrier 174 ± 3 kJ/mol
→ CC(N)(F)C#CCO.N=CO: barrier 224 ± 3 kJ/mol
→ CC(N)(F)C(=C=CO)C=N.O: barrier 229 ± 3 kJ/mol

* * *

**CC[C@H]1CN[C@@H](C)[C@H]1C**
→ C.CC[C@H]1CN[C][C@H]1C: barrier 340 ± 3 kJ/mol
→ C=N[C@@H](C)[C@@H](C)CCC: barrier 443 ± 3 kJ/mol

* * *

**C=C(Cl)SC(C)=S**
→ C[C@]12SC[C@@]1(Cl)S2: barrier 178 ± 9 kJ/mol
→ C=C1S[S+]1[C-](C)Cl: barrier 226 ± 2 kJ/mol
→ C=C=S.CC(=S)Cl: barrier 242 ± 2 kJ/mol
→ C#CCl.CC(=S)S: barrier 271 ± 2 kJ/mol

* * *

**C=C1N=CC(PC)=C=C1C**
→ C=C=N/C=C(\C#CC)PC: barrier 109 ± 9 kJ/mol

* * *

**CNC(N)(Cl)OC=O**
→ C/N=C(/N)Cl.O=CO: barrier 48 ± 2 kJ/mol
→ CNC(=N)Cl.O=CO: barrier 55 ± 2 kJ/mol
→ C/N=C(\N)Cl.O=CO: barrier 60 ± 2 kJ/mol
→ CNC(=N)OC=O.Cl: barrier 64 ± 2 kJ/mol

* * *

**C=CCC(/N=C/[SiH3])P1COC1**
→ C=CCC(/N=C/[SiH3])P=C.C=O: barrier 229 ± 9 kJ/mol
→ [SiH3]C1CCCC(P2COC2)=N1: barrier 292 ± 3 kJ/mol
→ [SiH3]/C=N/[C@H]1CCC[C@H]2OCP21: barrier 408 ± 4 kJ/mol